Calculated reactions (electronic energies, gas phase; ±0.5 kcal/mol)

C=CC/C=C/[CH2:4][O:3][CH2:2]C=[CH2:1]>>C([CH3:1])=[CH2:2].C=CC/C=C/[CH:4]=[O:3]
broken C2–O3, C4–H5; formed C1–H5
barrier 46 kcal/mol

C=CCOC/[CH:1]=C/[CH2:2][CH:3]=[CH2:4]>>C=CCOC[CH2:1]C=[CH2:2].[CH:3]#[CH:4]
broken C2–C3, C4–H5; formed C1–H5
barrier 73 kcal/mol

C=CCOC/[CH:1]=C/[CH2:2]C=C>>C=CCOC[CH2:1]/C=[CH:2]/C=C
broken C2–H3; formed C1–H3
barrier 79 kcal/mol

C=CC[O:1][CH2:2]/C=C/[CH2:3]C=C>>C=C/[CH:3]=C/C=[CH2:2].C=CC[OH:1]
broken O1–C2, C3–H4; formed O1–H4
barrier 79 kcal/mol

NC[CH:2](C=[CH2:1])[O:3][CH2:4]/C=C/O>>NC/[CH:2]=C\[CH3:1].O/C=C/[CH:4]=[O:3]
broken C2–O3, C4–H5; formed C1–H5
barrier 47 kcal/mol

O/C=C/CO[CH:2](C=[CH2:1])[CH2:3][NH2:4]>>O/C=C/CO/[CH:2]=C/[CH3:1].[CH2:3]=[NH:4]
broken C2–C3, N4–H5; formed C1–H5
barrier 54 kcal/mol

O/C=C/CO[CH:2](C=[CH2:1])[CH2:3][NH2:4]>>O/C=C/CO/[CH:2]=C\[CH3:1].[CH2:3]=[NH:4]
broken C2–C3, N4–H5; formed C1–H5
barrier 55 kcal/mol

C=CC(CN)OC/[CH:1]=[CH:2]/[OH:3]>>C=CC(CN)OC[C:1]#[CH:2].[OH2:3]
broken C1–H4, C2–O3; formed O3–H4
barrier 86 kcal/mol

O/C=C/COC(C[NH2:3])[CH:2]=[CH2:1]>>O/C=C/COC1C[NH:3][CH2:1][CH2:2]1
broken N3–H4; formed C1–N3, C2–H4
barrier 100 kcal/mol

C=C[CH:1](C)[O:2][CH2:3]C=[CH2:4]>>C(=[CH2:3])[CH3:4].C=C[C:1](C)=[O:2]
broken C1–H5, O2–C3; formed C4–H5
barrier 45 kcal/mol

CC(O[CH2:3]C=[CH2:4])[CH:2]=[CH2:1]>>CC1O[CH:3]=C[CH2:4][CH2:1][CH2:2]1
broken C3–H5; formed C1–C4, C2–H5
barrier 46 kcal/mol

C=C[CH2:4][O:3][CH:2](C)C=[CH2:1]>>C/[CH:2]=C/[CH3:1].C=C[CH:4]=[O:3]
broken C2–O3, C4–H5; formed C1–H5
barrier 47 kcal/mol

C=CC[O:2][CH:1](C=C)[CH3:3]>>C=CC[OH:2].C=C[CH:1]=[CH2:3]
broken C1–O2, C3–H4; formed O2–H4
barrier 69 kcal/mol

COC(=O)/C=C/CO[CH:2](C=[CH2:1])[S:3][CH3:4]>>COC(=O)/C=C/CO/[CH:2]=C/[CH3:1].[S:3]=[CH2:4]
broken C2–S3, C4–H5; formed C1–H5
barrier 44 kcal/mol

C=C[CH:1](OC/C=C/C(=O)OC)[S:2][CH3:3]>>C=C[CH2:1]OC/C=C/C(=O)OC.[S:2]=[CH2:3]
broken C1–S2, C3–H4; formed C1–H4
barrier 72 kcal/mol